[1,5] hydrogen shift: 15 computed examples (gas phase, no zero-point energy; closed-shell steps only; ±0.6 kcal/mol)

(barrier, reaction energy; kcal/mol)
- CC/C(=N\C)OC(C)S → CC/C(=[NH+]\C)OC(C)[S-]: 13.0, 11.7
- [BH3-]/[O+]=C(C)\C=C\CC(=O)O → BO/C(C)=C\CCC(=O)O: 14.4, -34.3
- C=C=C(C)/C(=C\N)C(C)CC → C=C/C(C)=C(\C=N)C(C)CC: 23.4, -12.1
- NC1=NCC=C1O → NC1=C(O)CC=N1: 38.1, 9.7
- C=C=C(O)C(C)=C=N → C#C/C(O)=C(/C)C=N: 40.8, -11.2
- C=C/C=C(\C)C(F)C(C)=O → C=C(/C=C\C)C(F)C(C)=O: 40.9, 3.7
- C#C/C(C)=C(\C)CCl → C=C=C(C)C(=C)CCl: 51.0, -0.5
- CC1=NC=CC(O)O1 → CC1N=CC=C(O)O1: 51.2, 2.1
- C=C=C=C(Cl)C(C)O → CC#C/C(Cl)=C(\C)O: 61.7, -19.8
- OCC=C=C=CP → O/C=C/C#CCP: 62.1, -13.6
- C=C1CCCNC1=S → CC1=C([S-])[NH+]=CCC1: 67.5, 25.5
- CC1=NC=CC(O)O1 → C=C1N=CCC(O)O1: 67.9, 10.4
- C#C/C(C)=C(\C)[SiH2]C → C=C=C(C)/C(C)=[SiH]\C: 68.2, 17.7
- O/C=C/C#CCCNCl → OCC=C=C=CCNCl: 77.1, 15.6
- C/N=C(\C)C1=CC(C)C1=O → C/N=C(\C)C1=C(O)C(C)=C1: 94.5, 35.6